Calculated relative energies of isomers, kJ/mol (gas phase, no zero-point energy; best shapes found; machine-learned potential)

NO/C=C(/C=O)C(=O)CF  0
O=CC1=C(CF)ONOC1  113 ± 3
O/C=C1/CONO/C1=C\F  177 ± 3

C=C1C=NSOC1  0
O=C[C@@H]1C[C@H]1N=S  89 ± 9
C=C([O-])CC=[N+]=S  144 ± 9
S=N[C@@H]1C[C@@]12CO2  234 ± 9

N[C@@H](O)[C@@H](N)CO  0
N[C-](CO)C([NH3+])O  245 ± 2
N[C-](O)C([NH3+])CO  284 ± 2

[C-]#[N+]CC=O  0
C=NC=C=O  11 ± 2
C=[N+]=C=C[O-]  122 ± 2
C=NC#CO  147 ± 2
O/C=C1C=N\1  167 ± 2

CC#CCCNC(=O)CN  0
CC=C=CCNC(=O)CN  15 ± 3
CC#C[C@@H]1CN[C@@]1(O)CN  114 ± 3

C[C@H](B=O)[C@@H](C)C[SiH3]  0
C[C@@H]1B(O)[SiH2]C[C@@H]1C  23 ± 2
CCB(O)/C=C/C[SiH3]  33 ± 2
C[C@@H]1B(O)C[C@H]1C[SiH3]  75 ± 2
C=CC(C[SiH3])CBO  95 ± 2